Loss of carbon dioxide, calculated (gas phase, no zero-point energy; closed-shell steps only)

(barrier; eV)
[BH3-]OC1=[NH+]C(=O)C(CC(=O)O)=C1 | O=C=O.[BH3-]OC1=[NH+]C(=O)C(=C)C1 | 2.08 ± 0.04
O=C(O)C1(F)CC1=O | O=C=O.OC1=C(F)C1 | 2.24 ± 0.02
CCC(OC=O)C(=O)O | CCCOC=O.O=C=O | 2.87 ± 0.02
CCC(OC=O)C(=O)O | CCC=C(O)O.O=C=O | 3.38 ± 0.09
O=C(O)C(O)/C(=C/O)CO | O=C=O.OC=C(CO)CO | 3.39 ± 0.02
O=C1NCC(Cl)O1 | N=CCCl.O=C=O | 3.62 ± 0.02